Retro-[2+2] cycloaddition, calculated barrier and reaction energy (gas phase, no zero-point energy; products apart; closed-shell steps only; machine-learned potential)

barrier, reaction energy in kcal/mol
- CC1=NC(Cl)C1=O → CC#N.O=C=CCl: 38.5 ± 0.5, 8.8 ± 0.5
- CO[C@]1([C@H](O)Cl)CCO1 → C=C(OC)C(O)Cl.C=O: 60.3 ± 0.6, 16.9 ± 0.6
- C=C[C@@]1(ON)[C@@H](C)N[C@H]1F → C=C/C(=C\C)ON.N=CF: 65.4 ± 2.1, 8.8 ± 0.7
- CC(C)[C@@]1(Cl)C[C@@H](C)C1 → C=C(Cl)C(C)C.C=CC: 67.0 ± 2.1, 24.1 ± 0.6
- FC1(Br)OCS1 → C=S.O=C(F)Br: 40.9 ± 0.5, 0.3 ± 0.4
- N[C@H](O)[C@@H]1C[C@@](O)(Cl)O1 → C=CC(N)O.O=C(O)Cl: 51.0 ± 0.6, 1.5 ± 0.6
- N[C@H](O)[C@@H]1C[C@@](O)(Cl)O1 → C=C(O)Cl.NC(O)C=O: 60.3 ± 0.7, 19.2 ± 0.6
- N#C[C@H]([SiH3])[C@@H]1ON[C@@H]1N → N#CC([SiH3])C=O.N=CN: 35.0 ± 2.1, -39.1 ± 0.7
- C[C@H]1NN(C)[C@]1(O)F → C/N=C(/O)F.CC=N: 47.5 ± 2.1, -13.6 ± 0.6
- CO[C@]1([C@H](O)Cl)CCO1 → C=C.COC(=O)C(O)Cl: 58.0 ± 0.6, -5.7 ± 0.6
- CCC(SN=O)C1COC1 → C=CC(CC)SN=O.C=O: 69.0 ± 0.7, 10.1 ± 0.7
- C/N=C1\OCC1(O)O → C=C(O)O.CN=C=O: 53.1 ± 0.6, -8.9 ± 0.6